Isomers, calculated energies in kcal/mol (gas phase, electronic energies; best shapes found; from a machine-learned potential, ±0.6 kcal/mol)

NC/C(O)=C/C=N/O < NCC(=O)C/C=N/O < NCC(=O)/C=C/NO < N/C=C(/O)C/C=N/O
0.0, 0.1, 7.7, 10.0